[1,5] shift of a group: 6 computed examples (gas phase, electronic energies; closed-shell steps only; machine-learned potential)

barrier, reaction energy in kJ/mol
- C=C/C=C1/CN1 → C=C1C=CCN1: 153 ± 9, -155 ± 2
- C/C(=N/C(=O)F)OC#N → CC(=O)/N=C(/F)OC#N: 158 ± 3, 51 ± 3
- C/C(C=O)=C/SCN → C/C(C=S)=C/OCN: 165 ± 2, 36 ± 2
- C=C1COC(F)=C1CF → O=C(F)C(CF)=C1CC1: 173 ± 3, 16 ± 3
- CCC1(SC)C=CN=NC1 → CCN1CC(SC)=CC=N1: 231 ± 3, -27 ± 3
- CC=C=C(C)C(=S)NCCC → C#C/C(C)=C(/NCCC)SC: 359 ± 9, 101 ± 3